Calculated barriers for different R in [R]CC(=O)OC(C)=O with ethanol (addition) (gas phase, electronic energies; relative to separate molecules; lowest routes found; machine-learned potential)

R = aminomethyl: CC(=O)OC(=O)CCN.CCO → CCOC(C)(O)OC(=O)CCN

R,barrier / kcal/mol,reaction energy / kcal/mol
fluoromethyl,34.1 ± 0.8,-10.9 ± 0.8
trifluoromethyl,35.3 ± 1.0,-11.7 ± 1.0
chloro,39.4 ± 0.8,-11.3 ± 0.8
hydroxy,40.7 ± 0.4,-12.1 ± 0.4
aminomethyl,45.6 ± 0.8,-11.2 ± 0.8